Computed reactions and their energies (gas phase, no zero-point energy; reactants and products apart; closed-shell steps only; machine-learned potential, ±0.6 kcal/mol)

CC#CCOC(C)=O.NO

| product | reaction energy (kcal/mol) |
|---|---|
| C/C=C(\COC(C)=O)ON | -29.5 |

---

COC(C)=O.NO

| product | reaction energy (kcal/mol) |
|---|---|
| COC(C)(O)ON | 1.7 |
| COC(C)(O)NO | 2.0 |
| CC(=O)O.CON | -0.7 |

---

CC(=O)OCOc1ccccc1.NO

| product | reaction energy (kcal/mol) |
|---|---|
| CC(=O)NO.OCOc1ccccc1 | -1.6 |

---

CCOC(C)=O.NO

| product | reaction energy (kcal/mol) |
|---|---|
| CCOC(C)(O)NO | 0.6 |
| CCOC(C)(O)ON | -1.0 |
| CC(=O)NO.CCO | 2.6 |
| CC(=O)ON.CCO | 2.0 |